Computed reactions, easiest found (gas phase, no zero-point energy; relative to separate molecules; products apart, ions in contact; closed-shell steps only; from a machine-learned potential)

product, reaction energy, barrier (kJ/mol)

From C=C=C1OCS1.NC(=S)C#CF
C=C=C1OC(C(F)=C=C(N)S)S1	-119 ± 4	202 ± 4  (addition)

From CC[N+](C)(C)CCCl
CC[Cl+]CCN(C)C	+198 ± 2	276 ± 2  ([1,4] shift of a group)
C=C.C[NH+](C)CCCl	+73 ± 2	289 ± 2  (loss of ethylene)
C=C[N+](C)(C)CC.Cl	+61 ± 2	292 ± 2  (loss of hydrogen chloride)
CCN(C)CC[Cl+]C	+215 ± 2	307 ± 2  ([1,4] shift of a group)
C1C[Cl+]1.CCN(C)C	+306 ± 3	320 ± 2
C=CCl.CC[NH+](C)C	+42 ± 2	324 ± 3

From CCONC1(C)COC1(C)C
C=O.CCONC(C)=C(C)C	+67 ± 3	258 ± 3  (retro-[2+2] cycloaddition)
C=C(C)C(C)(CO)NOCC	-10 ± 3	270 ± 3
CCO/N=C(\C)C(C)(C)OC	-49 ± 3	367 ± 3
CCO/N=C(/C)C(C)(C)OC	-30 ± 3	385 ± 3

From CCCN(CCC)OC
CC/C=N/CCC.CO	-81 ± 3	238 ± 3  (loss of methanol)
CC/C=N\CCC.CO	-64 ± 3	258 ± 3  (loss of methanol)
CCC[N+](C)([O-])CCC	+42 ± 3	301 ± 3  ([1,2] shift of a group)

From C=C1CC1=C=S.N#CC1=C2SCN2O1
N#C[C@]12ON3CS[C@@]31CC1=C(C1)C2=S	-226 ± 4	39 ± 4  ([4+2] cycloaddition)

From C=C1CCCS1.C=CP1CC1=O
O=C1CP1CCCC1=CCCS1	-111 ± 4	110 ± 4  (addition)
C=CP1C=C1OC1(C)CCCS1	-30 ± 4	143 ± 4  (addition)

From CO[C@]1(Cl)[Si@@H](N)[C@]1(O)C#N
CO/C(=C(/O)C#N)[SiH](N)Cl	-239 ± 3	97 ± 3
CO/C(=C(\O)C#N)[SiH](N)Cl	-249 ± 3	128 ± 3

From CC(C)[C@H](C)C#C[C@H](O)C=O
CC(C)[C@H](C)C#C[C@@H]1O[C@@H]1O	+59 ± 2	243 ± 2
CC(C)C(C)C1=C=C(O)CO1	+57 ± 2	249 ± 2
CC(=C=C=CC=O)C(C)C.O	+49 ± 2	285 ± 2  (loss of water)
CC(C)C(C)C#C/C(O)=C\O	+17 ± 2	306 ± 2  ([1,3] hydrogen shift)
CC(C)[C@H](C)/C=C1/O[C@@H]1C=O	+31 ± 2	321 ± 2
C#CC(O)C=O.C=CC(C)C	+125 ± 2	457 ± 2

From COC(=O)CCC(C)(C)F
C=C(C)CCC(=O)OC.F	+77 ± 3	243 ± 3  (loss of hydrogen fluoride)
COC(=O)CC=C(C)C.F	+76 ± 3	250 ± 3  (loss of hydrogen fluoride)
CO/C(O)=C/CC(C)(C)F	+105 ± 3	326 ± 3  ([1,3] hydrogen shift)

From S=C1C=COCC1
SC1=CCOC=C1	+41 ± 2	247 ± 2  ([1,3] hydrogen shift)
C=C.O=CC=C=S	+158 ± 2	268 ± 2  (retro-[4+2] cycloaddition)
SC1=C=COCC1	+199 ± 2	287 ± 2  ([1,3] hydrogen shift)
C=CC(=S)/C=C\O	+23 ± 2	313 ± 2
C=CC(=S)CC=O	+44 ± 2	347 ± 2
[S-]C1=CC[O+]=CC1	+200 ± 2	350 ± 9  (hydrogen shift)
C1=C2CCOC1S2	+275 ± 2	351 ± 2  (ring closure (ring of 4))
C1=C2SC2COC1	+139 ± 2	357 ± 9

From O=C=C1CCCN(F)O1
F.O=C=C1CCC=NO1	-119 ± 3	155 ± 3  (loss of hydrogen fluoride)
O=C=C1CCN(CF)O1	-122 ± 3	306 ± 3

From CCC1=NNCC1S
CCC1=C(S)C[NH2+][N-]1	+147 ± 2	241 ± 2  (hydrogen shift)
CC[C@]12NNC[C@H]1S2	+37 ± 2	261 ± 2
CCC1=[NH+][N-]CC1S	+100 ± 2	277 ± 2  ([1,2] hydrogen shift)
CCC(=N)C(S)C=N	-14 ± 2	283 ± 9
CC/C(N=N)=C(/C)S	+103 ± 2	405 ± 3
CC=C=NNCCS	+147 ± 2	462 ± 2